Calculated reactions (gas phase, electronic energies; relative to separate molecules; closed-shell steps only; from a machine-learned potential)

reaction, barrier (kcal/mol)
CCO.O/C=C\C1CO1>>CCO[C@H](O)C[C@@H]1CO1,52.5 ± 0.4
C=[N+](C)[O-].O/C=C/S>>CN1C[C@H](S)[C@@H](O)O1,10.5 ± 0.6
C/C=N/C1=CO[C@H]2CCC[C@@H]12>>C=C/N=C1\CO[C@H]2CCC[C@@H]12,63.2 ± 0.8
C/C=N/C1=CO[C@H]2CCC[C@@H]12>>C/C=N/C(C=O)=C1CCCC1,66.2 ± 0.8
C/C=N/C1=CO[C@H]2CCC[C@@H]12>>C/C=N/[C@H](C=O)[C@H]1C=CCC1,75.9 ± 0.8
C=C(C)/C=C/O.CN(C)C>>CC(C)=CC(O)CN(C)C,45.5 ± 0.7
C=C1[C@H](C)[C@@H]1N(C)O>>C=C1/C(=N\C)C1C.O,65.8 ± 0.6
C=C1[C@H](C)[C@@H]1N(C)O>>C=C1/C(=N/C)C1C.O,67.2 ± 0.6
O/C=C\CF>>C=CC=O.F,27.9 ± 0.4
O/C=C\CF>>C=CC(O)F,60.9 ± 0.4
O/C=C\CF>>O=CCCF,62.0 ± 0.4
O/C=C\CF>>O=C/C=C\F.[H][H],66.7 ± 0.3
O/C=C\CF>>C=C=CO.F,77.9 ± 0.4
F.O/C=C/C1CCC1>>OC(F)CC1CCC1,38.1 ± 0.6
F.O/C=C/C1CCC1>>CCC(/C=C/O)CF,77.5 ± 0.6
Nc1ccc(/C=C\O)cc1.[SiH4]>>NC1=CC([SiH3])/C(=C\CO)C=C1,44.1 ± 0.8
Nc1ccc(/C=C\O)cc1.[SiH4]>>NC1=CCC(/C=C\O)=CC1[SiH3],46.2 ± 0.8
Nc1ccc(/C=C\O)cc1.[SiH4]>>NC1=CC/C(=C\C(O)[SiH3])C=C1,48.5 ± 0.8